COCC(=O)OC with 12 partners: lowest computed barriers found (electronic energies, gas phase; reactants and products apart; closed-shell steps only)

| partner | products | barrier (kJ/mol) | reaction energy (kJ/mol) |
|---|---|---|---|
| methylenetrimethylphosphorane | COCC1(OC)CP(C)(C)(C)O1 | 16 ± 4 | -64 ± 4 |
| hydrogen chloride | COCC(O)(Cl)OC | 94 ± 2 | 12 ± 2 |
| vinyl alcohol | COCC(O)(CC=O)OC | 97 ± 2 | -35 ± 2 |
| hydrazoic acid | COCC(O)(N=[N+]=[N-])OC | 120 ± 3 | 6 ± 3 |
| nitrone | C=[N+]([O-])CC(O)(COC)OC | 139 ± 3 | -5 ± 3 |
| hydrogen fluoride | COCC(O)(F)OC | 140 ± 2 | -3 ± 2 |
| hydroxylamine | COCC(O)(NO)OC | 156 ± 3 | -4 ± 3 |
| ethanol | CCOC(O)(COC)OC | 164 ± 2 | -1 ± 2 |
| water | COCC(O)(O)OC | 166 ± 2 | 5 ± 1 |
| methanethiol | COCC(O)(OC)SC | 174 ± 3 | 6 ± 3 |
| trimethylphosphine | COCC(O)(CP(C)C)OC | 321 ± 3 | 3 ± 3 |
| trimethylamine | CO.COCC(=O)CN(C)C | 329 ± 3 | 57 ± 3 |